Lowest calculated barriers found (electronic energies, gas phase; products apart; ±0.8 kcal/mol)

**CC(=O)CC(N)C(=O)NCS**

| product | barrier (kcal/mol) | reaction energy (kcal/mol) |
|---|---|---|
| C=S.CC(=O)CC(N)C(=N)O | 43.1 | 36.5 |
| CC1=C[C@H](N)[C@](O)(NCS)O1 | 45.7 | 25.5 |
| C=S.CC(=O)CC(N)C(N)=O | 48.5 | 23.1 |
| C[C@]1(O)C[C@@H](N)C(=O)N1CS | 53.5 | -3.3 |
| C=C(C)O.N=CC(=O)NCS | 55.0 | 33.8 |
| C=NC(=O)C(N)CC(C)=O.S | 63.4 | 32.5 |
| C/C(O)=C\C(N)C(=O)NCS | 69.6 | 13.8 |
| CC(=O)C/C(N)=C(\O)NCS | 71.5 | 29.0 |